[1,5] shift of a group, calculated barrier and reaction energy (gas phase, no zero-point energy; closed-shell steps only; machine-learned potential)

(barrier, reaction energy; eV)
CC(O)C1=C(N=O)CC1 → CO/N=C1/CC/C1=C/O: 2.52 ± 0.03, -0.54 ± 0.03
C=C(F)/C([SiH3])=N\CC → C=N/C([SiH3])=C(/F)CC: 2.93 ± 0.03, -0.13 ± 0.02
C=NC(Cl)=C=C(C)C1(C)CC1 → CC/N=C(/Cl)C#CC1(C)CC1: 3.15 ± 0.03, -0.14 ± 0.03
CO/C(SC)=C(\C=O)CCO → CO/C=C(/CCO)C(=O)SC: 2.36 ± 0.03, -0.32 ± 0.03
CC1(CBr)CC(O)=CC1=O → C=C(O)/C=C1/OC1(C)CBr: 3.30 ± 0.03, 2.27 ± 0.03
C=C1N=C2CCCC1S2 → S=C1CCCC2CC2=N1: 1.62 ± 0.09, 0.14 ± 0.03